Calculated start, saddle point and product (gas phase, no zero-point energy; machine-learned potential, ±0.7 kcal/mol)

CCOC#CN(O)CC=O → CCOC=C=[N+]([O-])CC=O ([1,4] hydrogen shift)

19
reactant, positions in Å
C -3.9 -0.3 -0.1
C -2.5 -0.4 0.4
O -1.6 -0.3 -0.7
C -0.4 -0.4 -0.4
C 0.8 -0.5 -0.0
N 2.1 -0.6 0.4
O 2.7 -1.8 -0.0
C 2.9 0.5 -0.1
C 2.5 1.8 0.6
O 2.7 2.9 0.1
H -4.6 -0.4 0.7
H -4.1 -1.1 -0.8
H -4.1 0.6 -0.7
H -2.3 0.5 1.1
H -2.3 -1.3 0.9
H 2.4 -1.9 -1.0
H 2.9 0.7 -1.2
H 4.0 0.3 0.2
H 2.1 1.7 1.6

19
transition state, 35.8 kcal/mol above the reactant
C -3.6 -0.8 0.0
C -2.1 -0.8 0.3
O -1.4 -1.0 -0.9
C -0.2 -0.5 -1.0
C 0.5 0.4 -0.2
N 1.7 -0.0 -0.1
O 2.0 -1.3 -0.6
C 2.8 0.8 0.1
C 2.5 2.1 0.8
O 3.1 3.1 0.7
H -4.2 -0.7 0.9
H -3.9 -1.8 -0.4
H -3.9 -0.0 -0.7
H -1.8 0.2 0.7
H -1.8 -1.6 1.0
H 1.0 -1.2 -1.3
H 3.2 1.1 -0.9
H 3.6 0.3 0.6
H 1.7 2.0 1.6

19
product, -10.5 kcal/mol relative to the reactant
C -3.5 -0.1 -0.5
C -2.1 -0.2 -0.2
O -1.4 -0.8 -1.4
C -0.1 -0.9 -1.3
C 0.6 -0.5 -0.3
N 1.8 -0.6 0.3
O 2.3 -1.5 1.0
C 2.6 0.7 0.4
C 2.6 1.2 1.8
O 3.0 2.3 2.1
H -4.1 0.3 0.3
H -3.9 -1.1 -0.8
H -3.7 0.5 -1.4
H -1.6 0.8 -0.1
H -1.9 -0.8 0.6
H 0.4 -1.4 -2.2
H 2.3 1.4 -0.3
H 3.7 0.3 0.1
H 2.2 0.5 2.6

Bond lengths, start to saddle to product (Å; atoms in order): O7–H16 0.97, 1.25, 3.66; C4–H16 3.26, 1.42, 1.08